Computed reactions, easiest found (electronic energies, gas phase; relative to separate molecules; from a machine-learned potential, ±1 kcal/mol)

Br.N#Cc1ccc(CN=C=S)cc1
→ N=C(Br)c1ccc(CN=C=S)cc1: barrier 31.4 kcal/mol, ΔE = -6.0 kcal/mol
→ N#C[C@H]1C=CC(CN=C=S)=C[C@@H]1Br: barrier 51.1 kcal/mol, ΔE = 15.9 kcal/mol